Isomers by computed energy, kJ/mol (gas phase, no zero-point energy; best shapes found; from a machine-learned potential)

CS(=O)(=O)CC(B(O)O)C(=O)O < CS(=O)(=O)CC(B(O)O)=C(O)O < CS(=O)(O)=CC(B(O)O)C(=O)O < C=S(=O)(O)CC(B(O)O)C(=O)O < C=S1(=O)CC(B(O)O)C(O)(O)O1 < CS1(=O)=CC(B(O)O)C(O)(O)O1
0, 39 ± 4, 192 ± 4, 213 ± 4, 230 ± 4, 246 ± 4

CC(=O)CCC(C)C(=O)O < C/C(O)=C/CC(C)C(=O)O < C=C(O)CCC(C)C(=O)O < CC1=CCC(C)C(O)(O)O1 < CC1=C(O)OC(C)(O)CC1 < CC(=O)CCC(C)=C(O)O
0, 32 ± 2, 54 ± 2, 57 ± 2, 73 ± 2, 113 ± 2

C=CC(=O)C(C)=N < C=CC1=C(C)NO1 < C=C1NO/C1=C/C
0, 237 ± 2, 239 ± 2

C[C@@H]1C[C@H](C[Si](C)(C)C)C(=O)O1 < C[Si](C)(C)CC1CCCOC1=O < C=CCC(C[Si](C)(C)C)C(=O)O
0, 30 ± 4, 51 ± 4

CC(C(=O)O)c1ccc(Cl)cc1 < C[C@@H]1C(=O)O[C@@H]2CC(Cl)=CC=C12 < C[C@@H]1C(=O)O[C@H]2CC(Cl)=CC=C12 < C[C@@H]1C(=O)O[C@@H]2C=C(Cl)C=C[C@@H]12
0, 103 ± 4, 107 ± 4, 134 ± 4

O=C(O)CCOC(F)(F)F < OC(O)=CCOC(F)(F)F < OC1(O)CC1OC(F)(F)F
0, 104 ± 3, 164 ± 3

CC(=O)CC(S)C(=O)O < O=C(O)C(S)/C=C/CO < O=C(O)[C@@H](S)C[C@@H]1CO1 < OC(O)=C(S)CC1CO1 < OC1(O)S[C@H]1C[C@@H]1CO1
0, 82 ± 3, 116 ± 3, 192 ± 3, 217 ± 3

CCCOC(C)/C=N/C < CCCOCC/C=N/C < CCCOC/C=C/NC
0, 15 ± 3, 24 ± 3

C/C=C(\C=O)C(C)Br < CC(Br)C1=COCC1 < C=C/C(=C\O)C(C)Br
0, 1 ± 2, 32 ± 2

O=C(O)CCc1cccs1 < O=C1CCC2(CC=CS2)O1 < O=C1CC[C@@H]2SC=C[C@H]2O1 < OC(O)=CCc1cccs1 < O=C(O)[C@@H]1C[C@@]12C=CCS2 < OC1=CCC2(CC=CS2)O1 < O=C(O)CC=C=C/C=C\S
0, 51 ± 3, 86 ± 3, 108 ± 3, 115 ± 3, 152 ± 3, 209 ± 3